Lowest calculated barriers found (gas phase, no zero-point energy; reactants and products apart; closed-shell steps only; machine-learned potential)

reaction, barrier, reaction energy (kcal/mol)
C=C(N)BCC.SCN1C=C1Cl>>C=C(N)B(CC)C1(Cl)CN1CS,3.4 ± 0.8,-74.8 ± 0.8
C=C(N)BCC.SCN1C=C1Cl>>CC/[BH-]=C1/C[C@@H]2N(CS)[C@]2(Cl)[NH2+]1,7.5 ± 0.8,-41.5 ± 0.8
C=C(N)BCC.SCN1C=C1Cl>>C=C(N)B[C@@H]1N(CS)[C@]1(Cl)CC,8.3 ± 0.9,-75.0 ± 0.8
CC(F)N1CC=CNC1>>C=CC=N.C=NC(C)F,49.5 ± 0.6,28.5 ± 0.7
CC(F)N1CC=CNC1>>C=N/C=C\CNC(C)F,60.7 ± 0.7,12.7 ± 0.6
CC(F)N1CC=CNC1>>C=NC[C@@H](C=N)[C@H](C)F,89.3 ± 0.6,10.9 ± 0.6
NCC1CCC(Br)=C1F>>C=N.FC1=CCCC1Br,54.7 ± 0.6,22.1 ± 0.6
NCC1CCC(Br)=C1F>>C=C1CCC(Br)=C1F.N,64.3 ± 0.7,11.0 ± 0.6
NCC1CCC(Br)=C1F>>F[C@@]12NC[C@@H]1CC[C@H]2Br,68.8 ± 0.6,-0.2 ± 0.6
NCC1CCC(Br)=C1F>>C=N.FC1=C(Br)CCC1,103.5 ± 0.7,24.0 ± 0.6
O=C(/C=C/C(O)CCO)[N+](=O)[O-]>>O=NOC(=O)/C=C/C(O)CCO,30.1 ± 0.8,-13.0 ± 0.8
O=C(/C=C/C(O)CCO)[N+](=O)[O-]>>O=C=C[C@@H](ON=O)[C@H](O)CCO,30.6 ± 0.8,1.8 ± 0.8
O=C(/C=C/C(O)CCO)[N+](=O)[O-]>>C=O.CC(O)/C=C/C(=O)[N+](=O)[O-],98.4 ± 0.8,19.6 ± 0.8
CB1CN(C)C1>>C[BH-]1C=[N+](C)C1,16.1 ± 0.4,4.2 ± 0.4
CB1CN(C)C1>>C=BCN(C)C,56.8 ± 0.5,19.9 ± 0.4
NC=C=C=C(O)CN>>NCC#CC(=O)CN,50.6 ± 0.6,-11.4 ± 0.6
NC=C=C=C(O)CN>>N=CC=C=C(O)CN,54.6 ± 0.6,-10.3 ± 0.6
NC=C=C=C(O)CN>>CN.NC=C=C=C=O,104.3 ± 0.6,22.1 ± 0.6
C1=NSNCCS1>>N=CCSCN=S,50.2 ± 0.5,29.9 ± 2.1
C1=NSNCCS1>>CC1NSN=CS1,68.6 ± 0.5,-4.4 ± 0.5
C1=NSNCCS1>>N=CSCCN=S,72.5 ± 0.6,25.8 ± 2.1
C1=NSNCCS1>>C=NS/N=C\SC,104.1 ± 0.5,14.2 ± 0.5
C/C(=N\CCN)ON>>CC(=O)N(N)CCN,48.8 ± 0.6,-30.1 ± 0.6
C/C(=N\CCN)ON>>CC1(ON)NCCN1,61.9 ± 0.6,-3.1 ± 0.6
C/C(=N\CCN)ON>>C=N.C=NC(C)ON,64.1 ± 0.6,34.6 ± 0.6